Computed reactions and their energies (electronic energies, gas phase; relative to separate molecules; products apart, ions in contact; closed-shell steps only; machine-learned potential, ±0.03 eV)

Start: Cc1ccc(C#[N+]CO)cc1

| product | reaction energy (eV) | kind |
|---|---|---|
| C=O.Cc1ccc(C#[NH+])cc1 | 0.17 | loss of formaldehyde |

* * *

Start: C[C@@](Br)(C#N)[C@@H](O)Cl

| product | reaction energy (eV) | kind |
|---|---|---|
| CC(Br)(C#N)C=O.Cl | 0.44 | loss of hydrogen chloride |
| CC(Br)=C=N.O=CCl | 1.51 |  |
| Br.C=C(C#N)C(O)Cl | 0.71 | loss of hydrogen bromide |
| Br.C/C(C#N)=C(/O)Cl | 0.45 | loss of hydrogen bromide |
| C[C@]1([C@@H](O)Cl)N=C1Br | 1.44 |  |

* * *

Start: C/C(=C/N)[C@]1(Cl)C[C@@H](N)C1

| product | reaction energy (eV) | kind |
|---|---|---|
| C/C(C=N)=C(\Cl)CC(C)N | -0.25 |  |
| C/C(=C/N)C(C)(Cl)CC=N | -0.27 |  |

* * *

Start: CC1(OP)CS1.N=C=C(O)SF

| product | reaction energy (eV) | kind |
|---|---|---|
| C[C@@]1(OP[C@](O)(C=N)SF)CS1 | -1.53 | addition |

* * *

Start: C=C1N[C@@]2(N)C[C@@H]1/C2=C\S

| product | reaction energy (eV) | kind |
|---|---|---|
| C=C1NC(=N)CC1/C=C\S | -1.43 |  |
| C=C(N)C1CC(N)=C1C=S | -0.80 |  |
| C=CNC1(N)CC=C1C=S | 0.21 |  |
| C=C(N)C1CC(=N)/C1=C/S | -0.41 |  |
| C=C1CCC(N)(C=C=S)N1 | -0.81 |  |
| N[C@]12C[C@H](/C1=C\S)[C@@H]1CN12 | 0.77 |  |

* * *

Start: CC(=N)C(C)(O)ON

| product | reaction energy (eV) | kind |
|---|---|---|
| C/C(N)=C(\C)O.N=O | 1.60 |  |
| CC(=N)C(C)=O.NO | 0.61 |  |
| C=C(ON)C(C)=N.O | 0.94 | loss of water |
| C.CC(O)(C#N)ON | 0.45 | loss of methane |